Calculated start, saddle point and product (gas phase, no zero-point energy; ±3 kJ/mol)

OCCSSCc1cccs1 → C=C1SC=CC1SSCCO ([1,3] shift of a group)

Start (Å)
C 0.229 -0.255 -1.212
S -0.073 1.169 -0.099
S 1.808 1.896 0.167
C 2.421 0.919 1.574
C -1.061 -0.954 -1.461
C -1.922 -0.774 -2.510
C -3.083 -1.587 -2.417
C -3.085 -2.363 -1.293
S -1.682 -2.109 -0.349
C 1.706 1.259 2.868
O 1.877 2.612 3.229
H 0.644 0.123 -2.143
H 0.958 -0.911 -0.737
H 3.478 1.178 1.645
H 2.332 -0.141 1.337
H -1.725 -0.083 -3.315
H -3.878 -1.598 -3.146
H -3.832 -3.071 -0.976
H 0.647 1.000 2.779
H 2.133 0.669 3.679
H 1.556 3.144 2.496

Saddle point (Å), 192 kJ/mol above the start
C 1.219 -1.001 -2.207
S -0.183 1.822 -0.388
S 1.426 2.425 0.536
C 1.668 1.245 1.900
C -0.083 -1.361 -1.933
C -1.250 -1.018 -2.645
C -2.420 -1.524 -2.063
C -2.183 -2.253 -0.920
S -0.510 -2.329 -0.543
C 0.538 1.285 2.910
O 0.441 2.535 3.561
H 1.435 -0.390 -3.070
H 2.038 -1.317 -1.581
H 2.610 1.539 2.365
H 1.765 0.252 1.460
H -1.218 -0.416 -3.539
H -3.410 -1.367 -2.463
H -2.904 -2.749 -0.292
H -0.399 1.013 2.418
H 0.737 0.551 3.690
H 0.131 3.181 2.922

Product (Å), +70 kJ/mol from the start
C 1.622 -1.149 -1.351
S -1.257 0.865 -0.509
S 0.456 1.923 -0.263
C 1.144 1.209 1.263
C 0.318 -1.353 -1.153
C -0.792 -0.501 -1.688
C -2.014 -1.360 -1.728
C -1.912 -2.467 -0.984
S -0.347 -2.714 -0.244
C 0.338 1.595 2.486
O 0.299 2.993 2.683
H 1.954 -0.299 -1.927
H 2.369 -1.814 -0.942
H 2.154 1.618 1.330
H 1.201 0.127 1.145
H -0.525 -0.031 -2.631
H -2.918 -1.056 -2.234
H -2.691 -3.191 -0.805
H -0.669 1.175 2.407
H 0.808 1.176 3.374
H -0.086 3.380 1.891

Changing bonds at start, saddle and product (Å; atoms numbered as listed): C1–S2 1.83, 3.64, 3.61; S2–C6 3.61, 3.78, 1.86


FCCSSCF → C=CSSCF.F (loss of hydrogen fluoride)

Start (Å)
C -0.383 -0.953 -0.054
S -0.401 0.496 1.051
S 1.367 1.413 0.660
C 0.977 2.469 -0.737
C -0.891 -2.182 0.659
F 0.030 -2.604 1.597
F 0.216 3.558 -0.383
H 0.640 -1.110 -0.391
H -1.017 -0.752 -0.918
H 0.437 1.909 -1.496
H 1.934 2.823 -1.122
H -1.036 -2.993 -0.055
H -1.831 -1.989 1.177

Saddle point (Å), 257 kJ/mol above the start
C -0.590 -0.923 -0.026
S -0.738 0.617 0.845
S 1.096 1.485 0.604
C 0.809 2.564 -0.798
C -0.943 -2.102 0.654
F 0.822 -2.636 0.891
F 0.126 3.706 -0.447
H 0.547 -1.549 0.287
H -0.708 -0.903 -1.102
H 0.232 2.043 -1.559
H 1.790 2.850 -1.175
H -1.229 -2.984 0.103
H -1.171 -2.081 1.709

Product (Å), +27 kJ/mol from the start
C -0.611 -0.875 0.031
S -0.594 0.635 0.931
S 1.149 1.489 0.302
C 0.571 2.583 -0.996
C -1.242 -1.963 0.487
F 1.735 -2.529 1.402
F -0.049 3.701 -0.496
H 0.908 -2.228 1.118
H -0.120 -0.857 -0.934
H -0.131 2.062 -1.641
H 1.458 2.892 -1.548
H -1.307 -2.850 -0.126
H -1.724 -1.974 1.454

Bond lengths, start to saddle to product (Å; atoms in order): C1–H8 1.09, 1.33, 2.31; C5–F6 1.38, 1.86, 3.17; F6–H8 2.56, 1.27, 0.92


CC1=C([SiH3])[C@@]1(C)[C@@H](N)O → CC1=C([SiH3])C1(C)C=O.N (loss of ammonia)

Start (Å)
C -2.298 1.073 -1.059
C -1.030 0.736 -0.387
C -0.280 0.769 0.682
Si 0.006 1.226 2.427
C 0.254 0.013 -0.537
C 1.388 0.592 -1.354
C 0.264 -1.509 -0.498
N 1.311 -2.096 0.320
O -0.984 -1.942 -0.007
H -2.938 1.671 -0.413
H -2.109 1.624 -1.980
H -2.818 0.153 -1.322
H -1.175 1.912 2.984
H 0.285 0.008 3.217
H 1.180 2.115 2.533
H 2.361 0.301 -0.952
H 1.340 1.680 -1.353
H 1.343 0.250 -2.391
H 0.421 -1.882 -1.518
H 2.198 -2.093 -0.163
H 1.419 -1.569 1.179
H -0.852 -2.854 0.265

Saddle point (Å), 167 kJ/mol above the start
C -2.315 1.094 -1.058
C -1.032 0.779 -0.409
C -0.272 0.771 0.652
Si 0.032 1.156 2.410
C 0.254 0.071 -0.607
C 1.394 0.675 -1.399
C 0.162 -1.446 -0.670
N 0.988 -2.108 0.485
O -1.022 -1.997 -0.333
H -2.965 1.658 -0.393
H -2.153 1.667 -1.972
H -2.799 0.156 -1.328
H -1.188 1.657 3.068
H 0.491 -0.072 3.098
H 1.106 2.160 2.538
H 2.362 0.325 -1.031
H 1.380 1.761 -1.321
H 1.330 0.405 -2.454
H 0.612 -1.808 -1.610
H 1.703 -2.771 0.209
H 1.334 -1.459 1.182
H -0.121 -2.494 0.616

Product (Å), +15 kJ/mol from the start
C -2.478 1.364 -1.341
C -1.288 0.870 -0.627
C -0.590 0.707 0.454
Si -0.241 0.816 2.247
C -0.033 0.082 -0.836
C 1.184 0.664 -1.517
C -0.173 -1.393 -0.950
N 1.911 -1.879 1.249
O -1.016 -2.052 -0.378
H -3.132 1.922 -0.675
H -2.182 2.007 -2.171
H -3.029 0.521 -1.756
H -1.262 1.653 2.904
H -0.262 -0.533 2.841
H 1.090 1.414 2.457
H 2.096 0.255 -1.082
H 1.203 1.746 -1.396
H 1.188 0.444 -2.587
H 0.560 -1.889 -1.613
H 2.511 -2.623 0.920
H 2.235 -1.640 2.176
H 0.987 -2.279 1.356

Changing bonds at start, saddle and product (Å; atoms numbered as listed): C7–N8 1.45, 1.57, 3.07; O9–H22 0.96, 1.40, 2.66; N8–H22 2.29, 1.18, 1.01